Loss of nitrogen, calculated (gas phase, electronic energies; products apart; closed-shell steps only; ±0.5 kcal/mol)

(barrier, reaction energy; kcal/mol)
COC1=CC1N=N>>COC1=CC1.N#N  14  -49
N=NOC1N=CN1N>>N#N.NN1C=NC1O  19  -76
COC1=CC1N=N>>COC1C=C1.N#N  20  -50
N=NC(O)=C=CN>>N#N.NCC#CO  21  -34
C[C@]1(N=N)C[C@H]2O[C@H]21>>C[C@@]12CO[C@@H]1C2.N#N  40  -46
CC(CN=N)NO>>CC(C)NO.N#N  53  -56